Loss of hydrogen fluoride, calculated reaction energy and barrier (gas phase, electronic energies; products apart; closed-shell steps only; from a machine-learned potential, ±0.6 kcal/mol)

reaction energy, barrier in kcal/mol
- CC1=C(C)C(C)(F)CCO1 → C=C1CCOC(C)=C1C.F: 14, 52
- CC1(F)COC(=C=O)ON1 → CC1=NOC(=C=O)OC1.F: 7, 48
- F[C@]1(S)SC[C@@]2(CN2)C1=S → F.S=C1SCC2(CN2)C1=S: -1, 39
- C[C@H]1C[C@@H](Cl)[C@@]1(F)Cl → CC1=C(Cl)C(Cl)C1.F: 15, 69
- C/C=C/CC(C)(N)F → C/C=C/CC(C)=N.F: 17, 43
- FC(F)/C=C/S → F.F/C=C/C=S: 14, 69
- N=CCC(F)Br → F.N=C/C=C/Br: 12, 64
- FC(F)/C=C/S → F.FC=C=CS: 35, 80
- CCC(F)(CN)CCl → CC/C(=C\Cl)CN.F: 16, 58
- C#CC(C)(F)/N=C(C)\C=C\F → C#CC(=C)/N=C(C)\C=C\F.F: 12, 43
- O=C(Cl)OC1=NCCC1F → F.O=C(Cl)OC1=CCC=N1: 10, 71
- CC#CCCC(F)Br → CC#CC/C=C\Br.F: 16, 69
- FC(F)/C=C/S → F.F/C=C\C=S: 15, 70
- C[C@H]1[C@@H]2CC[C@H]1[C@](C)(F)C2 → C[C@H]1[C@@H]2C[C@@H]3[C@H]1[C@]3(C)C2.F: 17, 77
- O=C(CCl)CC(F)S → F.O=C(/C=C/S)CCl: 9, 57
- O[C@H]1BC[C@@](O)(F)[C@@H]1Br → F.O=C1CB[C@H](O)[C@H]1Br: 10, 48
- C=C=C(CC)C(C)F → C=C=C(C=C)CC.F: 13, 62
- CCC(F)(CN)CCl → CC/C(=C/N)CCl.F: 10, 61